Easiest reactions found, calculated (gas phase, no zero-point energy; relative to the pair in contact; products in contact; ±0.03 eV)

product, reaction energy, barrier (eV)

From C=C=Cc1ccc(Cl)cc1.[BH4-]
[BH3-]C/C=C/c1ccc(Cl)cc1	-1.77	0.61  (addition)
B.C=C[CH-]c1ccc(Cl)cc1	-0.04	0.74  (hydrogen transfer between molecules)
[BH3-]C(C=C)c1ccc(Cl)cc1	-1.75	2.26  (addition)
[BH3-]C1C=C(C=C=C)CC=C1Cl	-0.08	2.62  (addition)


From C=C=CC(C)=O.[Cl-]
C=C(Cl)/C=C(/C)[O-]	-0.09	0.48  (addition)